Computed reactions, easiest found (gas phase, no zero-point energy; reactants and products apart; closed-shell steps only; from a machine-learned potential)

Start: CC(=O)OC=N.CNC

| product | barrier (kJ/mol) | reaction energy (kJ/mol) |
|---|---|---|
| CC(=O)O.CN(C)C=N | 92 ± 3 | -60 ± 3 |

Start: C#N.COC=N

| product | barrier (kJ/mol) | reaction energy (kJ/mol) |
|---|---|---|
| CO/C=N/C=N | 236 ± 2 | -41 ± 2 |
| CO/C=N\C=N | 246 ± 2 | -9 ± 2 |
| C/N=C\NC=O | 275 ± 2 | -69 ± 2 |
| N=CCOC=N | 339 ± 2 | -29 ± 2 |

Start: O=C(N=S)OC12C[PH]1=N2

| product | barrier (kJ/mol) | reaction energy (kJ/mol) |
|---|---|---|
| O=C=NSN1PCC1=O | 9 ± 9 | -176 ± 9 |
| [O-]C1=NSCC(=[N+]=P)O1 | 144 ± 9 | -11 ± 9 |
| C1=[PH]2N=C12.O=C(O)N=S | 240 ± 9 | 247 ± 9 |

Start: C=C=C1OCN(N)C1Cl

| product | barrier (kJ/mol) | reaction energy (kJ/mol) |
|---|---|---|
| C=CC1(Cl)[CH-][N+](=N)CO1 | 216 ± 3 | -18 ± 3 |
| C=C1C(=O)C1Cl.C=NN | 251 ± 3 | 143 ± 3 |
| C=C=C1O[CH-]N([NH3+])C1Cl | 302 ± 3 | 294 ± 3 |
| C#C/C(=C\Cl)OCNN | 337 ± 3 | 69 ± 3 |

Start: C=N.NN

| product | barrier (kJ/mol) | reaction energy (kJ/mol) |
|---|---|---|
| NCNN | 170 ± 1 | -89 ± 1 |
| N=CNN.[H][H] | 273 ± 1 | -9 ± 1 |

Start: C[C@@H](N)SC[C@@H](S)Cl

| product | barrier (kJ/mol) | reaction energy (kJ/mol) |
|---|---|---|
| CC(N)SCC=S.Cl | 164 ± 2 | 68 ± 2 |
| CC(N)S/C=C/S.Cl | 194 ± 2 | 64 ± 2 |
| C[C@@H](N)S[C@H](Cl)CS | 281 ± 3 | -7 ± 2 |
| C[C@@H](N)S[C@@H](Cl)CS | 295 ± 2 | -8 ± 2 |
| CC(N)S/C=C/Cl.S | 306 ± 9 | 87 ± 2 |

Start: COP1O[C@@H](C)[C@H](C)O1

| product | barrier (kJ/mol) | reaction energy (kJ/mol) |
|---|---|---|
| C=CC(C)OP(O)OC | 278 ± 3 | 59 ± 3 |
| CCC(C)=O.COP=O | 301 ± 3 | 76 ± 3 |
| C=O.C[C@@H]1OPO[C@H]1C | 352 ± 3 | 191 ± 3 |
| COP(C)OC(C)C=O | 397 ± 3 | 125 ± 3 |

Start: CNCC(=N)CF

| product | barrier (kJ/mol) | reaction energy (kJ/mol) |
|---|---|---|
| CN/C=C(/N)CF | 284 ± 2 | 9 ± 2 |
| C=NC.N=CCF | 335 ± 2 | 98 ± 2 |
| CF.CNCC#N | 367 ± 2 | 34 ± 2 |
| CNC/C(N)=C\F | 370 ± 2 | 18 ± 2 |
| FCC1CNCN1 | 388 ± 9 | -29 ± 2 |